Calculated reactions, lowest barriers found (electronic energies, gas phase; products apart; from a machine-learned potential)

{
  "reactant": "N/C=C(\\N)[C@@H](F)[C@@H]1CS1",
  "reactions_kcal_mol": [
    {
      "product": "N[C@H]1C[C@H]([S-])[C@H](F)C1=[NH2+]",
      "barrier": 47.6,
      "reaction_energy": 28.7,
      "error": 0.6,
      "type": "[1,5] shift of a group"
    },
    {
      "product": "N/C(=C/[C@@H]1CS1)[C@H](N)F",
      "barrier": 50.8,
      "reaction_energy": -4.7,
      "error": 0.6,
      "type": "[1,3] shift of a group"
    },
    {
      "product": "N/C=C(\\N)C(F)/C=C\\S",
      "barrier": 60.9,
      "reaction_energy": 2.6,
      "error": 2.1
    },
    {
      "product": "N/C=C(\\N)C(F)/C=C/S",
      "barrier": 61.1,
      "reaction_energy": 3.8,
      "error": 2.1
    },
    {
      "product": "N/C=C(N)/C(F)=C/CS",
      "barrier": 65.1,
      "reaction_energy": -0.8,
      "error": 0.7
    }
  ]
}

* * *

{
  "reactant": "NC(Cl)=C=C=CCl",
  "reactions_kcal_mol": [
    {
      "product": "Cl.N=C=C=C=CCl",
      "barrier": 43.0,
      "reaction_energy": 21.0,
      "error": 0.5,
      "type": "loss of hydrogen chloride"
    },
    {
      "product": "N=C(Cl)C#CCCl",
      "barrier": 47.8,
      "reaction_energy": -10.5,
      "error": 0.5,
      "type": "[1,5] hydrogen shift"
    },
    {
      "product": "N=C(Cl)C=C=CCl",
      "barrier": 49.1,
      "reaction_energy": -15.2,
      "error": 0.5,
      "type": "[1,3] hydrogen shift"
    },
    {
      "product": "NC#C/C(Cl)=C\\Cl",
      "barrier": 51.0,
      "reaction_energy": -5.2,
      "error": 0.5,
      "type": "[1,3] shift of a group"
    },
    {
      "product": "C#C/C(Cl)=C(/N)Cl",
      "barrier": 59.7,
      "reaction_energy": -10.7,
      "error": 0.6,
      "type": "[1,3] shift of a group"
    }
  ]
}